Computed reactions and barriers (electronic energies, gas phase; reactants and products apart; closed-shell steps only)

reactant: NCP[CH:2]=[NH:1].[SiH3]S/[CH:4]=C/[CH3:3]
product: NCP[C@@H:2]([NH2:1])[C@H:4](C=[CH2:3])S[SiH3]
bonds: broken C3–H5; formed N1–H5, C2–C4
reaction energy: -75 ± 3 kJ/mol
barrier: 126 ± 3 kJ/mol

reactant: C/[CH:2]=[CH:3]/S[SiH3].N=C[PH:1]CN
product: C[CH:2]([P:1](C=N)CN)[CH2:3]S[SiH3]
bonds: broken P1–H4; formed P1–C2, H4–C3
reaction energy: -110 ± 3 kJ/mol
barrier: 190 ± 3 kJ/mol

reactant: C/[CH:2]=[CH:3]/S[SiH3].N=C[PH:1]CN
product: C[CH2:2][CH:3](S[SiH3])[P:1](C=N)CN
bonds: broken P1–H4; formed P1–C3, H4–C2
reaction energy: -118 ± 3 kJ/mol
barrier: 250 ± 3 kJ/mol

---

reactant: CS[N:1]([NH2:2])[CH:3]1C=[CH:4]CC1
product: C1=[CH:3]CC[CH2:4]1.CS[N:1]=[NH:2]
bonds: broken N1–C3, N2–H5; formed C4–H5
reaction energy: 55 ± 3 kJ/mol
barrier: 196 ± 3 kJ/mol

reactant: CS[N:1](N)[CH:2]1C=C[CH2:3]C1
product: C1=[CH:2]C[CH:3]=C1.CS[NH:1]N
bonds: broken N1–C2, C3–H4; formed N1–H4
reaction energy: 65 ± 3 kJ/mol
barrier: 250 ± 3 kJ/mol

---

reactant: NC1=N[C@:1]2([NH2:2])[C@H]([C@@H]1F)[CH2:3]2
product: NC1=N[C:1](=[NH:2])[C@@H]([CH3:3])[C@@H]1F
bonds: broken C1–C3, N2–H4; formed C3–H4
reaction energy: -88 ± 3 kJ/mol
barrier: 209 ± 9 kJ/mol

reactant: N[C:1]1=N[C@@:2]2(N)C[C@H:3]2[C@@H:4]1F
product: N[CH:1]1N=[C:2](N)C[CH:3]=[C:4]1F
bonds: broken C2–C3, C4–H5; formed C1–H5
reaction energy: -34 ± 3 kJ/mol
barrier: 227 ± 3 kJ/mol

reactant: N[C@]12C[C@H]1[C@H](F)C([NH2:1])=[N:2]2
product: N[C@]12C[C@H]1[C@H](F)C(=[NH:1])[NH:2]2
bonds: broken N1–H3; formed N2–H3
reaction energy: 18 ± 3 kJ/mol
barrier: 229 ± 3 kJ/mol

reactant: NC1=N[C@@:1]2(N)C[C@H:2]2[C@@H:3]1F
product: NC1=[C:3](F)[CH2:2]C[C:1](N)=N1
bonds: broken C1–C2, C3–H4; formed C2–H4
reaction energy: -56 ± 3 kJ/mol
barrier: 248 ± 3 kJ/mol

reactant: NC1=[N:1][C@@:2]2([NH2:3])C[C@H]2[C@@H]1F
product: NC([C@@H](F)[C@@H]1C[C:2]1=[NH:3])=[NH:1]
bonds: broken N1–C2, N3–H4; formed N1–H4
reaction energy: 100 ± 3 kJ/mol
barrier: 288 ± 3 kJ/mol

---

reactant: CC(F)(NO)[SH:3].OC(CCl)=[C:2]=[CH2:1]
product: CC(F)(NO)[S:3]/[C:2](=C(/O)CCl)[CH3:1]
bonds: broken S3–H4; formed C1–H4, C2–S3
reaction energy: -171 ± 4 kJ/mol
barrier: 208 ± 4 kJ/mol